Isomers, calculated energies in kcal/mol (gas phase, no zero-point energy; best shapes found)

CC(C)C(C)(C)C=O < C/C(O)=C(\C)C(C)C < C=C(CCO)C(C)C < CC(C)[C@@]1(C)C[C@H]1O
0.0, 6.4 ± 0.3, 11.4 ± 0.3, 17.7 ± 0.3

CNC(=O)[SiH](C)CCCOC < CN[C@@H]1O[C@H](OC)CC[Si@H]1C < C=[SiH]CCC(OC)OCNC
0.0, 11.3 ± 0.8, 54.2 ± 0.8

COC(O)CSC < COC(CS)OC < COCC(S)OC
0.0, 11.4 ± 0.5, 19.0 ± 0.5

CC[C@@H]1OCO[C@H]1C(C)C < CCC(C=C(C)C)OCO < CC/C=C\C(C)(C)OCO
0.0, 7.1 ± 0.4, 13.1 ± 0.4